Calculated reactions, lowest barriers found (gas phase, electronic energies; products apart; closed-shell steps only; from a machine-learned potential, ±0.6 kcal/mol)

CN1CCC1(S)C=O

| product | barrier (kcal/mol) | reaction energy (kcal/mol) | kind |
|---|---|---|---|
| CNCCC(=S)C=O | 27 | -7 |  |
| C[NH+]1CCC1([S-])C=O | 27 | 5 | [1,3] hydrogen shift |
| C=NCC/C(S)=C\O | 47 | -5 |  |
| CN1CC=C1C=O.S | 49 | 25 | loss of hydrogen sulfide |
| C[NH+]1CCC1(S)[C-]=O | 51 | 46 | [1,3] hydrogen shift |
| CCN(C)C(=S)C=O | 69 | -21 |  |

C/C=C(\OC)C(C)F

| product | barrier (kcal/mol) | reaction energy (kcal/mol) | kind |
|---|---|---|---|
| C=C/C(=C/C)OC.F | 64 | 12 | loss of hydrogen fluoride |
| C=C/C(=C\C)OC.F | 74 | 11 | loss of hydrogen fluoride |
| CC(C)C(=O)C(C)F | 75 | -24 | [1,3] shift of a group |
| CC=C=C(C)F.CO | 87 | 32 | loss of methanol |
| C/C=C(/F)C(C)OC | 87 | 2 |  |